Calculated reactions, lowest barriers found (gas phase, no zero-point energy; reactants and products apart; closed-shell steps only; machine-learned potential)

Reactions of CC1(N)CC2=C(C1)ONC2
* C[C@@]1(N)CC(=O)[C@@]2(CN2)C1, Ea = 28.6 ± 2.1 kcal/mol; ΔE = -35.1 ± 0.7 kcal/mol  ([1,3] shift of a group)
* C=C1ONCC1CC(C)=N, Ea = 58.3 ± 0.7 kcal/mol; ΔE = +3.6 ± 0.7 kcal/mol

* * *

Reactions of NN.O=C=NCCF
* NNN([C]O)CCF, Ea = 66.4 ± 2.1 kcal/mol; ΔE = +45.3 ± 0.6 kcal/mol  (addition)

* * *

Reactions of C=C(/C=C/S)/C(C)=C\O
* C/C(=C/O)C1=CC(S)C1, Ea = 36.1 ± 0.6 kcal/mol; ΔE = +3.0 ± 0.6 kcal/mol  (ring closure (ring of 4))
* C/C(C=O)=C(C)/C=C/S, Ea = 46.6 ± 0.6 kcal/mol; ΔE = -12.5 ± 0.6 kcal/mol  ([1,5] hydrogen shift)
* C=C(CC=S)/C(C)=C\O, Ea = 58.3 ± 0.6 kcal/mol; ΔE = +0.5 ± 0.6 kcal/mol  ([1,3] hydrogen shift)
* C=C(/C=C/S)C(C)C=O, Ea = 63.9 ± 0.6 kcal/mol; ΔE = -8.2 ± 0.6 kcal/mol  ([1,3] hydrogen shift)

* * *

Reactions of CCN1[C@@H](C)NC[C@]1(C)F
* CCN1C(C)=CNC1C.F, Ea = 39.5 ± 0.7 kcal/mol; ΔE = +18.5 ± 0.7 kcal/mol  (loss of hydrogen fluoride)
* CC[NH+]1[C-](C)C=NC1C.F, Ea = 82.0 ± 0.7 kcal/mol; ΔE = +50.9 ± 0.7 kcal/mol  (loss of hydrogen fluoride)

* * *

Reactions of CC1SOCC/C1=C\S
* C[C@@H]1SOCC[C@@H]1C=S, Ea = 56.1 ± 0.6 kcal/mol; ΔE = +1.8 ± 0.6 kcal/mol
* C/C=C(\C=S)CCOS, Ea = 61.4 ± 2.1 kcal/mol; ΔE = +18.7 ± 0.6 kcal/mol
* C[C@@H]1SOCC[C@H]1C=S, Ea = 63.1 ± 0.6 kcal/mol; ΔE = +0.4 ± 0.6 kcal/mol  ([1,3] hydrogen shift)
* CC(=S)/C(=C/S)CCO, Ea = 63.5 ± 0.6 kcal/mol; ΔE = -5.3 ± 0.6 kcal/mol
* C=C(C=S)C(C)SOC, Ea = 70.1 ± 0.6 kcal/mol; ΔE = +18.9 ± 0.7 kcal/mol
* C=C/C(=C\S)C(C)SO, Ea = 74.3 ± 0.6 kcal/mol; ΔE = +10.8 ± 0.6 kcal/mol
* CC1=C(C=S)CCOS1.[H][H], Ea = 76.5 ± 0.6 kcal/mol; ΔE = +25.0 ± 0.6 kcal/mol  (loss of hydrogen)

* * *

Reactions of C/C=N/C=N.O=CC(=O)Cl
* C/C=N/C=N\C(O)C(=O)Cl, Ea = 24.1 ± 0.7 kcal/mol; ΔE = -18.9 ± 0.7 kcal/mol  (addition)
* CC(/N=C\N)C(=O)C(=O)Cl, Ea = 28.1 ± 0.9 kcal/mol; ΔE = -29.2 ± 0.7 kcal/mol  (addition)
* C[C@@H]1N=CNO[C@@H]1C(=O)Cl, Ea = 32.5 ± 0.7 kcal/mol; ΔE = +5.1 ± 0.7 kcal/mol  ([4+2] cycloaddition)